Computed reactions, easiest found (electronic energies, gas phase; reactants and products apart; closed-shell steps only; machine-learned potential)

Start: C[Si](C)(C)C=N.O
→ C.C[Si](C)(O)C=N: activation energy 43.3 ± 0.5 kcal/mol, ΔE -27.5 ± 0.5 kcal/mol
Start: Cc1ccsc1NO
→ CC1(O)C=CSC1=N: activation energy 39.0 ± 2.1 kcal/mol, ΔE -27.8 ± 0.6 kcal/mol  ([1,3] shift of a group)
→ C=C1C=CSC1=N.O: activation energy 40.2 ± 2.2 kcal/mol, ΔE -17.7 ± 0.6 kcal/mol  (loss of water)
→ C[C@H]1C=CS[C@@]12NO2: activation energy 73.3 ± 0.6 kcal/mol, ΔE 21.9 ± 0.6 kcal/mol
→ CC1=CCSC12NO2: activation energy 90.6 ± 0.6 kcal/mol, ΔE 17.8 ± 0.6 kcal/mol
Start: N=CC1CO1.NO
→ N[C@H](NO)[C@H]1CO1: activation energy 51.1 ± 0.5 kcal/mol, ΔE -20.4 ± 0.5 kcal/mol  (addition)
→ N=CC(O)CNO: activation energy 54.0 ± 0.5 kcal/mol, ΔE -32.9 ± 0.5 kcal/mol